Isomers, calculated energies in kcal/mol (gas phase, no zero-point energy; best shapes found)

C=C1C(=S)[C@H](C)[C@@H]2N[C@H]12  0.0
C=CC(=S)/C(C)=C/C=N  2.1 ± 0.6
C=CC(=S)C(=C)CN=C  14.2 ± 0.6
C=CC(=S)C(=C)C1CN1  21.7 ± 0.6
C=CC(=S)C(=C)[CH-][NH+]=C  37.0 ± 0.7
C=C/C([S-])=C(/C)C1C=[NH+]1  67.3 ± 2.1
C=C/C([S-])=C(\C)C1C=[NH+]1  77.2 ± 2.1

CC1=C([S-])C(=[OH+])CC1  0.0
C=C(C)C(=S)C(C)=O  5.9 ± 0.6
C=C(C)C(=S)C(=C)O  11.6 ± 0.6
C=C(C)C1(S)CC1=O  34.2 ± 0.6

C=C/C(F)=C(/C)SC#N  0.0
CC1=C(F)C(N=C=S)C1  3.3 ± 0.6
CC1(SC#N)CC=C1F  8.4 ± 0.6

C=C1N=C1[SiH3]  0.0
[SiH3]C1=CC=N1  15.9 ± 0.4
C1N=C2[SiH2]C12  26.2 ± 0.4
[SiH3]C1=C2CN12  41.6 ± 0.4

C=CCC/N=C(\[O-])OC  0.0
CO/C([O-])=N/CC1CC1  7.9 ± 0.6
COC(=O)NC[C-]1CC1  44.2 ± 0.6

CC#CC1CCC(=O)N1  0.0
CC#C/C=C\CC(N)=O  7.8 ± 0.6
CC#CC(CC)N=C=O  11.6 ± 0.6
CC#C/C=N/C(=O)CC  22.3 ± 0.6
CC#CC1CC=C(O)N1  26.8 ± 0.6
CC1=C=CCCC(=N)O1  30.4 ± 0.6